[4+2] cycloaddition, calculated barrier (gas phase, no zero-point energy; relative to separate molecules)

(barrier; kcal/mol)
- C=C=CB(O)O.C=CC(=C)C → C=C1CC(C)=CCC1B(O)O: 23.8 ± 0.8
- C=C=COC.Oc1ccccc1 → C=C1[C@H]2C=C[C@H](C(O)=C2)[C@H]1OC: 36.8 ± 0.6
- C=C=Cc1ccncc1.c1ccncc1 → C=C1[C@H]2C=C[C@H](N=C2)[C@@H]1c1ccncc1: 28.2 ± 1.1
- C=C/C=C/OC.C=C=CC(C)=O → C=C1CC=C[C@H](OC)[C@@H]1C(C)=O: 17.6 ± 0.5
- C1=CCC=C1.C=C=CF → F/C=C1\C[C@H]2C=C[C@@H]1C2: 14.2 ± 0.6
- C1=CCC=C1.C=C=CF → C=C1[C@H](F)[C@H]2C=C[C@@H]1C2: 18.4 ± 0.6
- C=C=CCC(=O)O.C=CC(=C)C → C=C1CC=C(C)CC1CC(=O)O: 24.8 ± 0.5
- C=C=CBr.Nc1ccccc1 → C=C1[C@@H]2C=C[C@@](N)(C=C2)[C@H]1Br: 30.5 ± 0.9
- C=C/C=C/OC.C=C=CCC#N → C=C1[C@H](CC#N)CC=C[C@@H]1OC: 22.8 ± 0.8
- C=C=CS(C)=O.Nc1ccccc1 → C=C1C2C=CC(C(N)=C2)C1S(C)=O: 31.8 ± 1.0
- C1=CCC=C1.C=C=CC(C)(C)C → C=C1[C@H]2C=C[C@H](C2)[C@H]1C(C)(C)C: 23.5 ± 0.5
- C=C=CC#N.C=CC=C → N#C/C=C1/CC=CCC1: 21.9 ± 0.6
- C=C/C=C/OC.C=C=CC=O → C=C=C[C@H]1CC=C[C@@H](OC)O1: 22.9 ± 0.5
- C=C=C.C=CC(=C)C → C=C1CCC=C(C)C1: 26.0 ± 0.3
- C=C=CC.C=CC=C → C/C=C1\CC=CCC1: 26.1 ± 0.3
- C=C=Cc1cccs1.c1ccncc1 → C=C1[C@H]2C=C[C@H](C=N2)[C@H]1c1cccs1: 26.6 ± 1.1
- C#CC1(N)CO1.C=C1C=CC1F → N[C@]1(C2=CCC3=C[C@H]2[C@H]3F)CO1: 35.2 ± 0.9
- C=C=Cc1cccs1.CC(=O)O → C=C1C=C2SC=C[C@H]2[C@@](C)(O)O1: 38.6 ± 0.8
- C=C=CCOC.c1c[nH]cn1 → C=C1[C@H](COC)[C@H]2N=C[C@@H]1N2: 25.4 ± 0.8
- C=C=CC(C)C.c1c[nH]cn1 → C=C1[C@H]2N=C[C@H](N2)[C@H]1C(C)C: 27.8 ± 0.8
- C1=CCC=C1.C=C=CC(N)=O → NC(=O)/C=C1/C[C@H]2C=C[C@@H]1C2: 23.9 ± 0.8
- C=C/C=C/OC.C=C=CCO → C=C1[C@H](CO)CC=C[C@H]1OC: 26.6 ± 0.4
- C=C=CBr.C=CC=C → Br/C=C1\CC=CCC1: 22.8 ± 0.6
- C=C=Cc1ccc(F)cc1.c1ccoc1 → C=C1[C@H]2C=C[C@H](O2)[C@H]1c1ccc(F)cc1: 19.8 ± 1.1
- C=C=CN.c1c[nH]cn1 → N/C=C1/C[C@H]2N=C[C@@H]1N2: 25.1 ± 0.6